Calculated reaction energies (gas phase, electronic energies; products apart; closed-shell steps only; ±0.8 kcal/mol)

C=C(C)O[C@@H:1]([CH3:2])[C@H:3](N)C(C)=[O:4]>>C/C(=[CH:3]/N)[OH:4].C=C(C)O[CH:1]=[CH2:2]
broken C1–C3, C2–H5; formed O4–H5
ΔE 32.4 kcal/mol

C[C@H](O[C:2](C)=[CH2:1])[C@H](N)C([CH3:3])=[O:4]>>C[C@@H]1O[C@@H:2](C)[CH2:1][O:4]C(=[CH2:3])[C@H]1N
broken C3–H5; formed C1–O4, C2–H5
ΔE 10.5 kcal/mol

C=C(C)O[C@@H](C)[C@H]([NH2:1])[C:2](C)=[O:3]>>C=C(C)O[C@@H](C)[C@@H]1[NH:1][C@:2]1(C)[OH:3]
broken N1–H4; formed N1–C2, O3–H4
ΔE 19.0 kcal/mol

C=C(C)O[C@@H](C)[C@H:1](N)C(C)=[O:2]>>C=C(C)OC(C)/[C:1](N)=C(/C)[OH:2]
broken C1–H3; formed O2–H3
ΔE 9.8 kcal/mol